Addition: 25 computed examples (gas phase, no zero-point energy; relative to separate molecules; closed-shell steps only; machine-learned potential)

barrier in kcal/mol
C=C/C=C/OC.Cl[SiH2]C1CO1>>CO/C=C/[C@H](C)[Si@H](Cl)[C@H]1CO1  53 ± 1
Cl[SiH2]Br.Nc1ccccc1>>NC1=C[C@H]([Si@@H](Cl)Br)C=CC1  44 ± 1
C=COC.N#CC[SiH2]Cl>>COCCN=C=C[SiH2]Cl  49 ± 1
C=NC1=CCN1.ClCN1CCN1>>ClCN1CC(C/N=C2\CCN2)N1  43 ± 2
CC[SiH2][SiH3].NNc1ncc(Br)o1>>C[C@H]([SiH2][SiH3])[C@@]1(NN)N=C[C@H](Br)O1  62 ± 1
C#N.CC[SiH2]Cl>>C=N[SiH](Cl)CC  42 ± 1
CN.Cl[SiH2]c1ccccc1>>CNC1CC=CC=C1[SiH2]Cl  61 ± 1
Cl[SiH2]c1ccncc1.[SiH4]>>[SiH3]C1C=NCC=C1[SiH2]Cl  41 ± 1
C#C[SiH2]Cl.C=CO>>O=CC/C=C/[SiH2]Cl  23 ± 1
B.Cl[SiH2]Cc1ccccc1>>BC1C=CCC=C1C[SiH2]Cl  38 ± 1
Cl[SiH2]c1ccco1.[SiH4]>>[SiH3][C@H]1C=C[C@H]([SiH2]Cl)O1  40 ± 1
C=CO.Cl[SiH2]c1ccccc1>>O=CCC1C=C([SiH2]Cl)C=CC1  47 ± 1
CC(=O)O.O=C(O)C[SiH2]Cl>>CC(O)(O)OC(=O)C[SiH2]Cl  37 ± 1
C#N.O=C(O)C[SiH2]Cl>>C=N[SiH](Cl)CC(=O)O  50 ± 1
C#CC[SiH2]Cl.c1ccoc1>>C#CC[Si@H](Cl)[C@@H]1C=CCO1  35 ± 1
C=C/C=C/OC.OC[SiH2]Cl>>C/C=C\[C@H](OC)[C@@H](O)[SiH2]Cl  50 ± 2
CS.N#C[SiH2]Cl>>CSN[C][SiH2]Cl  64 ± 1
C=CC[SiH2]Cl.c1ccncc1>>Cl[SiH2]/C=C/CC1CC=CC=N1  50 ± 1
C=CC(=C)OC.NC[SiH2]Cl>>CO/C(C)=C/CC(N)[SiH2]Cl  45 ± 2
C1=CCC=C1.OC[SiH2]Cl>>O[C@H]([SiH2]Cl)[C@@H]1C=CCC1  49 ± 2
C=CC(=C)OC.FC(F)(F)O[SiH2]Cl>>C/C=C(\C[SiH](Cl)OC(F)(F)F)OC  28 ± 1
C=CC=C.N[SiH2]Cl>>C=CCC[SiH](N)Cl  43 ± 1
C#CC[SiH2]Cl.O=[O+][O-]>>C#CC(OOO)[SiH2]Cl  20 ± 2
C/C=C\N=C\C.C1C2=C1P2>>C=CN(/C=C\C)[C@]12C[C@H]1P2  6 ± 1
O=CO.OC[SiH2]Cl>>OC(O)OC[SiH2]Cl  37 ± 1